Loss of carbon monoxide: 8 computed examples (electronic energies, gas phase; closed-shell steps only; machine-learned potential)

(barrier; eV)
- C=C1COC(=C=O)/C1=C\C → C=CC1=COCC1=C.[C-]#[O+]: 2.74 ± 0.02
- NC(=O)C(O)C=O → N/C(O)=C/O.[C-]#[O+]: 2.78 ± 0.02
- CO/C(SC)=C(\C=O)CCO → CO/C(=C/CCO)SC.[C-]#[O+]: 3.83 ± 0.04
- Cc1ccc(OC=O)o1 → Cc1ccc(O)o1.[C-]#[O+]: 2.53 ± 0.02
- N#CC(=O)[SiH]1CC1 → N#C[SiH]1CC1.[C-]#[O+]: 1.55 ± 0.02
- O=C1O[C@H]2CC[C@@H]1CO2 → C1C[C@H]2OC[C@@H]1O2.[C-]#[O+]: 4.31 ± 0.02
- CCC(CNC=O)[SiH](C)C → CCC(CN)[SiH](C)C.[C-]#[O+]: 3.76 ± 0.03
- O=C=C1OCOC(=O)O1 → O=C1OCOC1=O.[C-]#[O+]: 1.76 ± 0.02